Calculated reactions, lowest barriers found (gas phase, electronic energies; reactants and products apart; closed-shell steps only; machine-learned potential)

reactant: C#CCC(=C)Cl.CN/C=C/ON
product: C#CC[C@@](C)(Cl)[C@@H](/C=N/C)ON
barrier: 34 ± 1 kcal/mol
reaction energy: -34 ± 1 kcal/mol

---

reactant: CC[C@@H]1C[C@@H](C)C(N)=C1C
product: CC[C@@H]1C[C@@H](C)C(=N)[C@H]1C
barrier: 77 ± 1 kcal/mol
reaction energy: -1 ± 1 kcal/mol

reactant: CC[C@@H]1C[C@@H](C)C(N)=C1C
product: CC[C@@H]1C[C@@]2(C)[C@@H](N)[C@@]12C
barrier: 85 ± 2 kcal/mol
reaction energy: 32 ± 1 kcal/mol

reactant: CC[C@@H]1C[C@@H](C)C(N)=C1C
product: CCC1CC(C)=C([NH3+])[C-]1C
barrier: 91 ± 1 kcal/mol
reaction energy: 76 ± 1 kcal/mol

reactant: CC[C@@H]1C[C@@H](C)C(N)=C1C
product: CCCC(CC)C(C)=C=N
barrier: 105 ± 1 kcal/mol
reaction energy: 27 ± 1 kcal/mol

---

reactant: NC1([SiH3])C=N1.O=c1occ(O)o1
product: N[C@@]1([SiH2]O[C@@H]2OC=C(O)O2)C=N1
barrier: 34 ± 1 kcal/mol
reaction energy: -26 ± 1 kcal/mol

reactant: NC1([SiH3])C=N1.O=c1occ(O)o1
product: OC1=CO[C@@](O)(N[C@@]2([SiH3])C=N2)O1
barrier: 40 ± 1 kcal/mol
reaction energy: 3 ± 1 kcal/mol

reactant: NC1([SiH3])C=N1.O=c1occ(O)o1
product: O=C1OC[C@@](O)(N[C@@]2([SiH3])C=N2)O1
barrier: 43 ± 1 kcal/mol
reaction energy: -30 ± 1 kcal/mol

---

reactant: C=CC1(ON=C)CC1
product: O=NCCC=C1CC1
barrier: 44 ± 1 kcal/mol
reaction energy: 15 ± 1 kcal/mol

reactant: C=CC1(ON=C)CC1
product: C=C/C(=C\C)ON=C
barrier: 60 ± 2 kcal/mol
reaction energy: -11 ± 1 kcal/mol

reactant: C=CC1(ON=C)CC1
product: C=CC(=C)CCN=O
barrier: 68 ± 1 kcal/mol
reaction energy: -5 ± 1 kcal/mol

reactant: C=CC1(ON=C)CC1
product: C=CC1=CC1.CN=O
barrier: 73 ± 1 kcal/mol
reaction energy: 50 ± 1 kcal/mol

---

reactant: CC[C@@H]1S[C@@H](N)CN1N
product: CCC(S)N(N)CC=N
barrier: 49 ± 1 kcal/mol
reaction energy: 16 ± 1 kcal/mol

reactant: CC[C@@H]1S[C@@H](N)CN1N
product: C/C=C\N(N)CC(N)S
barrier: 55 ± 1 kcal/mol
reaction energy: 23 ± 1 kcal/mol

reactant: CC[C@@H]1S[C@@H](N)CN1N
product: CCC(S)N(N)/C=C/N
barrier: 62 ± 1 kcal/mol
reaction energy: 17 ± 1 kcal/mol

---

reactant: ON1CNC1(F)C#CS
product: F.ON1CN=C1C#CS
barrier: 40 ± 1 kcal/mol
reaction energy: 10 ± 1 kcal/mol

reactant: ON1CNC1(F)C#CS
product: ON1CNC1(F)C=C=S
barrier: 48 ± 1 kcal/mol
reaction energy: -15 ± 1 kcal/mol

---

reactant: CC1N(C)N=C=CC1(C)C
product: C/C=N\C.CC(C)=CC#N
barrier: 14 ± 1 kcal/mol
reaction energy: -44 ± 1 kcal/mol

---

reactant: C=N/C(C(C)=O)=C(/O)Cl
product: C=N/C(C(=O)Cl)=C(\C)O
barrier: 1 ± 1 kcal/mol
reaction energy: -6 ± 1 kcal/mol

reactant: C=N/C(C(C)=O)=C(/O)Cl
product: CC(=O)C1=NCC1(O)Cl
barrier: 46 ± 1 kcal/mol
reaction energy: 10 ± 1 kcal/mol

reactant: C=N/C(C(C)=O)=C(/O)Cl
product: C=NC(=C=O)C(C)=O.Cl
barrier: 56 ± 1 kcal/mol
reaction energy: 17 ± 1 kcal/mol

reactant: C=N/C(C(C)=O)=C(/O)Cl
product: C.C=NC(=C=O)C(=O)Cl
barrier: 59 ± 1 kcal/mol
reaction energy: 15 ± 1 kcal/mol

reactant: C=N/C(C(C)=O)=C(/O)Cl
product: C=NC(C(C)=O)C(=O)Cl
barrier: 67 ± 1 kcal/mol
reaction energy: -3 ± 1 kcal/mol

---

reactant: CCO[C@@]12OC[C@@H]1P2O
product: CCOC1=P(O)=CCO1
barrier: 12 ± 1 kcal/mol
reaction energy: 5 ± 1 kcal/mol

reactant: CCO[C@@]12OC[C@@H]1P2O
product: CCO/C(=C\CO)P=O
barrier: 25 ± 1 kcal/mol
reaction energy: -15 ± 1 kcal/mol

reactant: CCO[C@@]12OC[C@@H]1P2O
product: CCOC(=O)C1CP1O
barrier: 39 ± 1 kcal/mol
reaction energy: -48 ± 1 kcal/mol

reactant: CCO[C@@]12OC[C@@H]1P2O
product: CCOC1=CCOP1O
barrier: 50 ± 1 kcal/mol
reaction energy: -47 ± 1 kcal/mol

reactant: CCO[C@@]12OC[C@@H]1P2O
product: CCOC1(PO)C=CO1
barrier: 58 ± 1 kcal/mol
reaction energy: 6 ± 1 kcal/mol

reactant: CCO[C@@]12OC[C@@H]1P2O
product: CCOC1OC/C1=P/O
barrier: 63 ± 1 kcal/mol
reaction energy: -1 ± 1 kcal/mol

---

reactant: C=CC1CCC=CS1
product: S=CC1CC=CCC1
barrier: 35 ± 1 kcal/mol
reaction energy: -1 ± 1 kcal/mol

reactant: C=CC1CCC=CS1
product: C=C=CCCCC=S
barrier: 68 ± 1 kcal/mol
reaction energy: 32 ± 1 kcal/mol

reactant: C=CC1CCC=CS1
product: C=C/C=C/CCC=S
barrier: 70 ± 1 kcal/mol
reaction energy: 17 ± 1 kcal/mol

reactant: C=CC1CCC=CS1
product: C=C/C=C\CCC=S
barrier: 74 ± 1 kcal/mol
reaction energy: 18 ± 1 kcal/mol

---

reactant: C=C(C#CN(C)N)C=O
product: C=NC#CC(=C)C=O.N
barrier: 55 ± 2 kcal/mol
reaction energy: -8 ± 1 kcal/mol

reactant: C=C(C#CN(C)N)C=O
product: C=C(C=O)/C=[C-]/[N+](C)=N
barrier: 59 ± 1 kcal/mol
reaction energy: 13 ± 1 kcal/mol

reactant: C=C(C#CN(C)N)C=O
product: C/C(C#C[N+](C)=N)=C\[O-]
barrier: 59 ± 1 kcal/mol
reaction energy: 13 ± 1 kcal/mol

---

reactant: C[C@@H](O)[C@H](O)CCN
product: CC(O)/C=C\CN.O
barrier: 74 ± 1 kcal/mol
reaction energy: 21 ± 1 kcal/mol

reactant: C[C@@H](O)[C@H](O)CCN
product: CC(C=O)CCN.O
barrier: 77 ± 1 kcal/mol
reaction energy: 9 ± 1 kcal/mol

reactant: C[C@@H](O)[C@H](O)CCN
product: C/C=C(/O)CCN.O
barrier: 77 ± 1 kcal/mol
reaction energy: 15 ± 1 kcal/mol

reactant: C[C@@H](O)[C@H](O)CCN
product: C/C(O)=C\CCN.O
barrier: 80 ± 1 kcal/mol
reaction energy: 15 ± 1 kcal/mol

reactant: C[C@@H](O)[C@H](O)CCN
product: CC(O)C=O.CCN
barrier: 95 ± 1 kcal/mol
reaction energy: 19 ± 1 kcal/mol

reactant: C[C@@H](O)[C@H](O)CCN
product: CC=O.NCCCO
barrier: 97 ± 1 kcal/mol
reaction energy: 19 ± 1 kcal/mol

reactant: C[C@@H](O)[C@H](O)CCN
product: CCO.NCCC=O
barrier: 98 ± 1 kcal/mol
reaction energy: 21 ± 1 kcal/mol